Computed reactions, easiest found (gas phase, electronic energies; products apart; machine-learned potential)

# CON1/C(=C/C=O)C1Br

| product | barrier (kJ/mol) | reaction energy (kJ/mol) | kind |
|---|---|---|---|
| CO/N=C1\C=COC1Br | 74 ± 3 | -162 ± 3 | [1,5] shift of a group |
| C=O.O=CCC1=NC1Br | 140 ± 3 | -102 ± 3 | loss of formaldehyde |
| CON1C(Br)=C1/C=C\O | 189 ± 3 | 84 ± 3 | [1,5] hydrogen shift |
| CON1C=C1/C=C\OBr | 269 ± 9 | 237 ± 3 | [1,5] shift of a group |